Lowest calculated barriers found (electronic energies, gas phase; reactants and products apart; closed-shell steps only)

product, reaction energy, barrier (kcal/mol)

Start: CB[C@H](C)/N=C1\CCC[C@@H]1O
CCB(C)/N=C1\CCCC1O	-37.9 ± 0.8	38.2 ± 0.8
CBC(C)/N=C(/C=O)CCC	6.5 ± 0.8	93.0 ± 0.8
Start: C=C(O)/N=C/C(C)(Cl)CCS
C[C@](Cl)(CCS)[C@@H]1CC(O)=N1	-2.9 ± 0.8	35.0 ± 0.8  (ring closure (ring of 4))
C/C(=C/N=C(/O)CCl)CCS	-5.0 ± 0.8	49.2 ± 2.1  ([1,5] shift of a group)
C/C(O)=N\[C@H]1[C@@H](CS)[C@]1(C)Cl	-0.6 ± 0.8	57.4 ± 0.8
CC(=O)/N=C/C(C)(Cl)CCS	-13.8 ± 0.8	57.9 ± 0.8  ([1,3] hydrogen shift)
C=C(O)[N-]CC(C)(Cl)CC=[SH+]	47.7 ± 2.1	60.9 ± 2.1  ([1,4] hydrogen shift)
Start: C=CC/C=C/F.CC1=C(C)ON1
CC1=NOC1(C)CCC/C=C/F	-41.2 ± 0.8	23.1 ± 0.8  (addition)
Start: CC(=N)C1CCCCC1
C1CCCCC1.CC#N	6.0 ± 0.6	100.4 ± 0.7
C=CCCCC.CC#N	26.8 ± 0.6	101.8 ± 0.6